Calculated reactions, lowest barriers found (gas phase, electronic energies; reactants and products apart; closed-shell steps only; from a machine-learned potential)

From O=C(F)N1C=N1.[SiH3]CN1CC1
  O=C(F)/N=C\N[SiH2]CN1CC1   barrier 27.2 ± 2.2 kcal/mol; ΔE -108.2 ± 0.8 kcal/mol
  FC(O[SiH2]CN1CC1)N1C=N1   barrier 35.1 ± 0.8 kcal/mol; ΔE -36.1 ± 0.8 kcal/mol  (addition)
  F[SiH2]CN1CC1.O=CN1C=N1   barrier 37.0 ± 0.8 kcal/mol; ΔE -38.6 ± 0.8 kcal/mol

* * *

From CC=C=O.OO
  C/C=C(/O)OO   barrier 34.1 ± 0.3 kcal/mol; ΔE -14.5 ± 0.2 kcal/mol  (addition)
  CCC(=O)OO   barrier 35.2 ± 0.3 kcal/mol; ΔE -42.9 ± 0.2 kcal/mol  (addition)

* * *

From C#N.CC(=C=O)c1ccncc1
  C=C(C(=O)C=N)c1ccncc1   barrier 37.0 ± 0.9 kcal/mol; ΔE -7.8 ± 0.8 kcal/mol  (addition)
  CC(=C=O)C1=C[C@@H]2C=N[C@H]1C=N2   barrier 42.3 ± 0.8 kcal/mol; ΔE 14.9 ± 0.8 kcal/mol  ([4+2] cycloaddition)
  C=NC(=O)C(=C)c1ccncc1   barrier 44.9 ± 0.8 kcal/mol; ΔE -10.2 ± 0.8 kcal/mol  (addition)
  CC(=C=O)C1C=CN(C#N)C=C1   barrier 76.6 ± 0.9 kcal/mol; ΔE 15.2 ± 0.8 kcal/mol  (addition)
  C/C(C=O)=C1/C=CN=CC1C#N   barrier 79.9 ± 0.9 kcal/mol; ΔE 5.0 ± 0.8 kcal/mol  (addition)

* * *

From NCC(=O)C(=O)F
  F.O=C1CNC1=O   barrier 39.2 ± 0.5 kcal/mol; ΔE 14.1 ± 0.5 kcal/mol  (loss of hydrogen fluoride)
  NCC(=O)F.[C-]#[O+]   barrier 43.0 ± 0.5 kcal/mol; ΔE -4.3 ± 0.5 kcal/mol  (loss of carbon monoxide)
  O=C1CNC1(O)F   barrier 54.9 ± 0.5 kcal/mol; ΔE 17.0 ± 0.5 kcal/mol
  O=C(F)C1(O)CN1   barrier 59.8 ± 0.5 kcal/mol; ΔE 15.5 ± 0.5 kcal/mol
  [NH2+]=C/C([O-])=C(\O)F   barrier 60.6 ± 0.5 kcal/mol; ΔE 35.2 ± 0.5 kcal/mol  ([1,4] hydrogen shift)
  C=N.O=C=C(O)F   barrier 66.8 ± 0.5 kcal/mol; ΔE 66.5 ± 0.5 kcal/mol
  NC=C=O.O=CF   barrier 67.2 ± 2.1 kcal/mol; ΔE 29.8 ± 0.5 kcal/mol
  C=N.O=CF.[C-]#[O+]   barrier 68.9 ± 0.6 kcal/mol; ΔE 24.6 ± 0.5 kcal/mol

* * *

From Cc1ccc(C(=O)C(=O)C(=O)O)cc1
  Cc1ccc(C(=O)C=O)cc1.O=C=O   barrier 74.5 ± 0.6 kcal/mol; ΔE -9.1 ± 0.6 kcal/mol  (loss of carbon dioxide)
  CC1=C[C@@H]2OC(=O)C(=O)C(=O)[C@H]2C=C1   barrier 78.7 ± 0.6 kcal/mol; ΔE 34.7 ± 0.6 kcal/mol

* * *

From CSCC(Br)=C=O
  C=C(Br)C(=O)SC   barrier 31.8 ± 0.5 kcal/mol; ΔE -16.7 ± 0.5 kcal/mol  ([1,3] shift of a group)
  C=C(Br)C=O.C=S   barrier 47.5 ± 0.6 kcal/mol; ΔE 21.4 ± 0.5 kcal/mol
  CS/C=C(\Br)C=O   barrier 57.6 ± 0.5 kcal/mol; ΔE -9.9 ± 0.5 kcal/mol  ([1,3] hydrogen shift)
  CC1(Br)CSC1=O   barrier 61.8 ± 0.5 kcal/mol; ΔE -26.7 ± 0.5 kcal/mol

* * *

From CP(C)CC(=C=O)c1ccncc1
  C=C(C=O)c1ccncc1.C=PC   barrier 54.7 ± 0.9 kcal/mol; ΔE 30.7 ± 0.9 kcal/mol

* * *

From C=P.CC#CC(C)=C=O
  CC1=C=C(C)C(=O)CP1   barrier 8.9 ± 0.7 kcal/mol; ΔE -36.2 ± 0.6 kcal/mol  ([4+2] cycloaddition)
  CC1=C=C(C)C(=O)PC1   barrier 13.6 ± 0.6 kcal/mol; ΔE -34.4 ± 0.6 kcal/mol  ([4+2] cycloaddition)
  C=C=C(PC)C(C)=C=O   barrier 18.1 ± 0.6 kcal/mol; ΔE -29.7 ± 0.6 kcal/mol  (addition)
  C=C(C#CC)C(=O)PC   barrier 19.6 ± 0.7 kcal/mol; ΔE -32.4 ± 0.6 kcal/mol  (addition)